Isomers by computed energy, kJ/mol (gas phase, electronic energies; best shapes found; ±3 kJ/mol)

| isomer | energy |
|---|---|
| CP(C)SCSCC=O | 0 |
| CP(C)CSSCC=O | 11 |
| CP(C)CSS/C=C/O | 42 |